Isomers, calculated energies in kJ/mol (gas phase, no zero-point energy; best shapes found; ±2 kJ/mol)

CNC1(C)C=CSC1 < C=C1SCC1(C)NC < C#CC(C)(CS)NC < C=C1N(C)C1(C)CS < C[NH+]1[C-]2CSCC21C < C[NH+]1C=[C-]C1(C)CS
0, 52, 130, 144, 212, 332